Computed activation energies (gas phase, electronic energies; ±0.9 kcal/mol)

Start: NC/C(=N/O)c1ccc(F)cc1
→ NC/C(N=O)=C1\C=CC(F)=CC1: barrier 49.2 kcal/mol
→ O/N=C1/CNC2CC(F)=CC=C12: barrier 76.0 kcal/mol